Calculated relative energies of isomers, kcal/mol (gas phase, electronic energies; best shapes found; ±0.6 kcal/mol)

CC(=O)C(C)(C)OC(C)C < C[C@H]1CO[C@@H](C)C(C)(C)O1 < C/C=C/OC(C)C(C)(C)O < CC(C)=C(C)OCC(C)O < C=CCOC(C)C(C)(C)O < C=COCC(C)OC(C)C
0.0, 1.9, 10.8, 13.8, 15.8, 23.4

CC(=O)NCNC#N < CC(=O)NCN=C=N < C=NC(=N)OC(C)=N < C=C(O)NCN=C=N < C/C([O-])=N/CNC#[NH+]
0.0, 6.6, 24.8, 31.8, 67.1

C=C=C=C1BN(C)C1 < BC1C=NCC1=C=C < BC(=C=C=C)CN=C < [BH2-]=C1C#CC[N+](=C)C1
0.0, 8.6, 33.3, 75.1

[SiH3]OC(=S)C1CS1 < CC(=S)C(=S)O[SiH3] < C=C(S)C(=S)O[SiH3]
0.0, 0.9, 1.0

C/C=C(\BN)CBr < CC/C(BN)=C/Br < NBC1(CBr)CC1
0.0, 3.6, 6.5

C=NCC#CC(F)C(C)=O < CC(=O)C(F)=C=C1CN1C < C[NH+]1CC12[C-]=C(F)C(=O)C2
0.0, 17.4, 29.2

C=C1C=NC(N)N1C < C=C(C=N)N(C)C=N < C=C1[C@@H]2N[C@@H](N2)N1C
0.0, 11.7, 38.8

O=NOCC#[O+] < O=C=C[N+](=O)O < O=[N+]([O-])CC#[O+]
0.0, 0.8, 12.6

O=C(F)C1CC(CS)=N1 < O=C(F)C1C/C(=C\S)N1 < C=C(CS)/N=C\C(=O)F < O/C(F)=C1\CC(CS)=N1 < O[C@]1(F)[C@@H]2C/C(=C\S)N21 < O[C@]1(F)[C@@H]2C=C(CS)N21
0.0, 1.3, 3.6, 25.2, 36.1, 44.0

FCC(=S)/C=C\C1CSC1 < FCC(S)=C=CC1CSC1 < FCC1=C(CC2CSC2)S1
0.0, 13.9, 26.8